Isomers, calculated energies in kcal/mol (gas phase, electronic energies; best shapes found; machine-learned potential, ±0.5 kcal/mol)

C[C@@H](Cl)[C@@H](C)COC(N)=S  0.0
C[C@@H](Cl)[C@@H]1CO[C@](N)(S)C1  8.9
C[C@@H](Cl)[C@H](CO)CC(=N)S  13.9
C=C(C[C@](N)(O)S)[C@@H](C)Cl  17.5

CC1=NSN(Cl)S1  0.0
CC(=S)/N=N/SCl  8.2
C/C([S-])=N/[S+]=N\Cl  20.9
CC(=S)N1SN1Cl  46.1

C[C@@]1(CF)CP[C@H](N)O1  0.0
C=NPCC(C)(O)CF  9.1
CC1(CF)CPCNO1  36.9
C=C(CF)CPCNO  53.3

C/N=C(\C=C(\O)C=O)CS  0.0
CNC1(/C=C(/O)C=O)CS1  2.9
CNC(=C=C(O)C=O)CS  14.8
CN[C@@]1([C@H]2C(=O)[C@@H]2O)CS1  33.8

NC1C=CC=CC1  0.0
N[C@@H]1[C@H]2C=CC[C@@H]12  11.6
C=C/C=C\C=C\N  11.8
N[C@@H]1C=C[C@@H]2C[C@H]12  12.8
N/C=C/C1C=CC1  28.4
C/C=C\C=C=CN  29.9
C=C[C@@H]1C=C[C@@H]1N  31.0
C=C=C/C=C\CN  33.8

O=C1OC(CCl)O1  0.0
O=CCOC(=O)Cl  3.9
O=C(Cl)OC1CO1  22.5